Calculated reaction energies (electronic energies, gas phase; reactants and products apart; from a machine-learned potential)

Reactions of CC(O)(O)N=O
  CC(=O)O.N=O   ΔE 4.6 ± 0.4 kcal/mol
  CN(O)C(=O)O   ΔE -26.0 ± 0.4 kcal/mol
  CC(=O)N=O.O   ΔE 14.1 ± 2.0 kcal/mol
  ON1CC1(O)O   ΔE 12.9 ± 0.4 kcal/mol
  C=C(O)N=O.O   ΔE 15.5 ± 0.4 kcal/mol

Reactions of BC.COC1=CC(=O)OC1=O
  CBOC1OC(=O)C=C1OC   ΔE -48.1 ± 0.8 kcal/mol
  CBOC(=O)/C=C(\C=O)OC   ΔE -33.8 ± 0.8 kcal/mol
  CBOC(=O)/C(=C\C=O)OC   ΔE -31.6 ± 0.8 kcal/mol
  BOC(=O)/C(=C\C(C)=O)OC   ΔE -25.6 ± 0.8 kcal/mol
  CBOC1=CC(OC)C(=O)O1   ΔE -33.5 ± 0.8 kcal/mol